Lowest calculated barriers found (electronic energies, gas phase; relative to separate molecules; machine-learned potential, ±0.8 kcal/mol)

{"reactant": "CCC1(N)CN1.O=C/C=C\\F", "reactions_kcal_mol": [{"product": "CC[C@@]1(N[C@H](F)/C=C\\O)CN1", "reaction_energy": -16.0, "barrier": 14.3, "type": "addition"}, {"product": "CC[C@@]1(N)N[C@@H]1[C@@H](F)/C=C\\O", "reaction_energy": -21.6, "barrier": 47.1, "type": "addition"}, {"product": "CC[C@@]1(N)CN1[C@H](C=O)CF", "reaction_energy": -18.2, "barrier": 62.5, "type": "addition"}, {"product": "CC[C@@]1(N)N[C@@H]1O/C=C\\CF", "reaction_energy": -9.0, "barrier": 63.7, "type": "addition"}]}